Calculated reaction path (gas phase, no zero-point energy; from a machine-learned potential, ±0.5 kcal/mol)

CC1(C)[OH+][BH2-]C1=N → BO.CC(C)=C=N (retro-[2+2] cycloaddition)

Reactant (Å):
B 0.363 -0.100 1.935
C 1.050 0.141 0.512
N 2.144 0.424 -0.068
C -0.225 -0.102 -0.272
C -0.815 1.154 -0.862
C -0.179 -1.270 -1.218
O -0.998 -0.507 0.956
H 0.640 -1.069 2.573
H 0.043 0.880 2.551
H 2.886 0.552 0.618
H -0.155 1.499 -1.655
H -1.804 0.966 -1.284
H -0.875 1.943 -0.113
H -1.149 -1.441 -1.682
H 0.133 -2.169 -0.691
H 0.559 -1.051 -1.988
H -1.734 0.095 1.099

Transition state (Å), 27 kcal/mol above it:
B 0.168 -0.108 1.747
C 1.089 0.124 0.371
N 2.328 0.326 0.159
C 0.016 0.031 -0.558
C -0.764 1.238 -0.890
C -0.184 -1.220 -1.310
O -1.106 -0.692 1.151
H 0.752 -0.841 2.506
H -0.004 1.018 2.169
H 2.822 0.294 1.052
H -0.245 1.680 -1.750
H -1.785 1.002 -1.179
H -0.737 1.960 -0.079
H -1.216 -1.359 -1.618
H 0.172 -2.078 -0.748
H 0.453 -1.111 -2.197
H -1.874 -0.319 1.584

Product (Å), at -10 kcal/mol:
B -0.501 -0.434 1.893
C 1.482 0.328 0.049
N 2.514 0.488 0.698
C 0.438 0.181 -0.735
C -0.472 1.339 -1.031
C 0.127 -1.147 -1.369
O -1.718 -0.851 1.462
H 0.339 -1.269 2.016
H -0.334 0.700 2.235
H 2.397 0.314 1.697
H -0.489 1.543 -2.102
H -1.495 1.103 -0.729
H -0.159 2.242 -0.512
H -0.857 -1.492 -1.047
H 0.860 -1.903 -1.096
H 0.114 -1.051 -2.455
H -2.363 -0.144 1.439

Bond lengths, start to saddle to product (Å; atoms in order): B1–C2 1.60, 1.67, 2.81; C4–O7 1.51, 2.17, 3.25